Lowest calculated barriers found (gas phase, no zero-point energy; reactants and products apart; closed-shell steps only)

From CC(N)(O)N=O.OCC1C=CN1

| product | barrier (kcal/mol) | reaction energy (kcal/mol) | kind |
|---|---|---|---|
| C[C@](N)(O)NO[C@H]1C=C(CO)N1 | 28 ± 1 | -23 ± 1 | addition |

---

From N=COC(F)(Cl)Br

| product | barrier (kcal/mol) | reaction energy (kcal/mol) | kind |
|---|---|---|---|
| Br.C#N.O=C(F)Cl | 30 ± 1 | 0 ± 1 |  |
| C#N.Cl.O=C(F)Br | 32 ± 1 | 0 ± 1 |  |
| N=CBr.O=C(F)Cl | 37 ± 1 | -6 ± 1 |  |
| C#N.OC(F)(Cl)Br | 53 ± 1 | 4 ± 1 | loss of hydrogen cyanide |

---

From C=NSC(C)C(=N)Cl

| product | barrier (kcal/mol) | reaction energy (kcal/mol) | kind |
|---|---|---|---|
| C/C=C(\Cl)NCN=S | 43 ± 1 | 26 ± 2 | [3,3] sigmatropic shift |
| C=CC(=N)Cl.CN=S | 59 ± 1 | 38 ± 2 |  |
| C=NSC(=N)C(C)Cl | 68 ± 1 | -1 ± 1 |  |
| N=C(Cl)C1CCNS1 | 93 ± 1 | -11 ± 1 |  |
| C=NSCC.N#CCl | 100 ± 1 | 22 ± 1 |  |

---

From C=CC1=C(C)[C]NC1

| product | barrier (kcal/mol) | reaction energy (kcal/mol) | kind |
|---|---|---|---|
| C=CC(=C)C(C)=C=N | 35 ± 1 | -6 ± 1 | ring opening |
| C=CC1C=[NH+][C-]=C1C | 44 ± 1 | 27 ± 1 | [1,2] hydrogen shift |
| C=CC1=C(C)C=NC1 | 45 ± 1 | -34 ± 1 | [1,2] hydrogen shift |
| C=CC1=C(C)[C@H]2N[C@@H]12 | 74 ± 1 | 20 ± 1 |  |
| C/C=C1\CN=C=C1C | 96 ± 2 | 28 ± 2 | [1,6] hydrogen shift |
| C/C=C1/CN=C=C1C | 105 ± 2 | 30 ± 2 | [1,6] hydrogen shift |
| C=CC#CC.[C-]#[N+]C | 131 ± 1 | 26 ± 1 |  |

---

From CCC1(CN=O)NC1=O

| product | barrier (kcal/mol) | reaction energy (kcal/mol) | kind |
|---|---|---|---|
| CCC1(N=C=O)CN1O | 30 ± 1 | -26 ± 1 |  |
| CCC(=N)CN=O.[C-]#[O+] | 31 ± 1 | -15 ± 1 | retro-[2+1] cycloaddition |
| C=NO.CCC1=NC1=O | 38 ± 1 | 8 ± 1 |  |

---

From S=C1O[C@H]2N[C@@H]12

| product | barrier (kcal/mol) | reaction energy (kcal/mol) | kind |
|---|---|---|---|
| O=CNC=C=S | 26 ± 1 | -31 ± 1 |  |
| OC(=S)C1C=N1 | 31 ± 1 | -13 ± 1 |  |
| O=C(S)C1C=N1 | 32 ± 1 | -15 ± 1 |  |
| [S-]c1c[nH+]co1 | 34 ± 2 | -29 ± 1 | ring opening |
| O=CC1NC1=S | 50 ± 1 | -12 ± 1 |  |

---

From C=C(Br)C1(CCCC)CC1

| product | barrier (kcal/mol) | reaction energy (kcal/mol) | kind |
|---|---|---|---|
| C=CC(CCCC)C(=C)Br | 62 ± 1 | -3 ± 1 |  |
| C=C.C=C(Br)C1(CC)CC1 | 98 ± 2 | 26 ± 1 | loss of ethylene |
| BrC1CCCCCC12CC2 | 104 ± 1 | -17 ± 1 |  |
| C=CBr.CCCCC1=CC1 | 130 ± 1 | 53 ± 1 |  |

---

From CC(C)[C@H]1[C@@H](C)[C@@H]1CCl

| product | barrier (kcal/mol) | reaction energy (kcal/mol) | kind |
|---|---|---|---|
| C/C(=C\CCl)CC(C)C | 73 ± 2 | -6 ± 1 |  |
| CC/C(=C/C(C)C)CCl | 76 ± 2 | -5 ± 1 |  |
| CCC(C=C(C)C)CCl | 79 ± 2 | -6 ± 1 |  |